Easiest reactions found, calculated (gas phase, no zero-point energy; products apart; closed-shell steps only; machine-learned potential, ±1.4 kJ/mol)

{
 "reactant": "C#CC/C=C/CCC",
 "reactions_kj_mol": [
  {
   "product": "C=C1CC1/C=C\\CC",
   "barrier": 240,
   "reaction_energy": 18
  },
  {
   "product": "C#CCCC.C=C=C",
   "barrier": 291,
   "reaction_energy": 147
  },
  {
   "product": "CCC/C=C/C1C=C1",
   "barrier": 303,
   "reaction_energy": 79
  }
 ]
}